[R]C(O)Cc1ccccc1: calculated barriers against R (gas phase, no zero-point energy; products apart; closed-shell steps only; lowest routes found)

R = trimethylsilyl: C[Si](C)(C)C(O)Cc1ccccc1 → C[Si](C)(C)C=O.Cc1ccccc1

barrier, reaction energy (kcal/mol)
methoxymethyl: 88.2 ± 0.5, 18.1 ± 0.5
4-fluorophenyl: 85.7 ± 1.1, 11.8 ± 1.1
trimethylsilyl: 90.5 ± 0.9, 19.6 ± 0.9
H: 92.6 ± 0.4, 19.5 ± 0.4
cyano: 95.5 ± 0.8, 22.8 ± 0.8